Loss of ammonia: 12 computed examples (gas phase, electronic energies; products apart; closed-shell steps only; machine-learned potential, ±0.6 kcal/mol)

barrier, reaction energy in kcal/mol
CC(C)(P)C1(N)CCCO1 → CC(C)(P)C1=CCCO1.N: 70, 17
NP[C@@H]1C[C@@]1(O)Cl → N.OC1(Cl)CC1=P: 63, 38
CC(N)/C(=C\N)CCP → C/C=C(/C=N)CCP.N: 38, 9
NC(=O)C(N)(CO)CBr → N.NC(=O)/C(=C\O)CBr: 79, 4
CC(=N)O[C@@H]1CC[C@@H]1N → CC(=N)OC1C=CC1.N: 76, 22
CCC(N)(N)C(C)(C)NO → CCC(=N)C(C)(C)NO.N: 56, 11
NC1CCN(CCO)O1 → N.OCCN1CC=CO1: 75, 21
C=C1C[C@@H](C)[C@@](N)([C@H](C)Cl)O1 → C=C1CC(C)=C(C(C)Cl)O1.N: 74, 18
C[C@@H](C(N)=S)[C@H](Br)[C@H](N)O → C[C@@H](C(N)=S)[C@H](Br)C=O.N: 38, 14
C/C=C/OCC(C)N → C=CCO/C=C/C.N: 70, 18
CN(N)CCP → C/N=C/CP.N: 74, -14
C=C(S)[C@@H](OSCN)[C@H](C)N → C=C(S)/C(=C/C)OSCN.N: 65, 14